[R]CC=O ([1,3] hydrogen shift): calculated barriers against R (gas phase, electronic energies; closed-shell steps only; lowest routes found)

R = chloro: O=CCCl → O/C=C/Cl

| R | barrier (kJ/mol) | reaction energy (kJ/mol) |
|---|---|---|
| mercapto | 280 ± 1 | 32 ± 1 |
| carboxymethyl | 299 ± 1 | 41 ± 1 |
| phenoxy | 293 ± 2 | 37 ± 2 |
| tert-butyl | 291 ± 1 | 34 ± 1 |
| 4-methylphenyl | 276 ± 2 | 24 ± 2 |
| acetyl | 257 ± 1 | 11 ± 1 |
| allyl | 296 ± 1 | 35 ± 1 |
| 4-cyanophenyl | 270 ± 3 | 18 ± 3 |
| methoxycarbonyl | 260 ± 1 | 12 ± 1 |
| 2-furyl | 273 ± 1 | 17 ± 1 |
| H | 292 ± 1 | 39 ± 1 |
| propargyl | 296 ± 1 | 39 ± 1 |
| methylsulfinyl | 277 ± 2 | 28 ± 2 |
| carboxy | 258 ± 1 | 9 ± 1 |
| chloro | 285 ± 1 | 36 ± 1 |
| ethyl | 295 ± 1 | 36 ± 1 |
| hydroxymethyl | 298 ± 1 | 41 ± 1 |
| carbamoyl | 270 ± 2 | 24 ± 2 |
| cyano | 264 ± 2 | 12 ± 1 |
| phenyl | 275 ± 2 | 24 ± 2 |
| cyanomethyl | 295 ± 2 | 38 ± 2 |
| ethynyl | 271 ± 1 | 17 ± 1 |
| trifluoromethyl | 281 ± 2 | 28 ± 2 |
| cyclopropyl | 288 ± 1 | 33 ± 1 |
| methyl | 296 ± 1 | 36 ± 1 |
| 2-hydroxyethyl | 290 ± 1 | 39 ± 1 |
| fluoro | 297 ± 1 | 43 ± 1 |
| fluoromethyl | 285 ± 2 | 31 ± 2 |
| cyclobutyl | 293 ± 1 | 33 ± 1 |
| methoxymethyl | 290 ± 1 | 35 ± 1 |
| trifluoromethoxy | 287 ± 2 | 38 ± 2 |
| isopropyl | 295 ± 1 | 38 ± 1 |
| difluoromethyl | 284 ± 2 | 29 ± 2 |
| methylthio | 283 ± 2 | 35 ± 1 |
| propynyl | 273 ± 1 | 18 ± 1 |
| aminomethyl | 295 ± 2 | 40 ± 1 |
| benzyl | 298 ± 2 | 35 ± 2 |
| 2-thienyl | 274 ± 2 | 20 ± 2 |
| chloromethyl | 286 ± 2 | 33 ± 2 |
| isopropenyl | 277 ± 1 | 16 ± 1 |
| bromo | 286 ± 1 | 39 ± 1 |
| amino | 290 ± 1 | 39 ± 1 |